Calculated barriers (electronic energies, gas phase; relative to separate molecules; closed-shell steps only; machine-learned potential)

{
  "reactant": "C[C@H](F)[C@@H]1COC(=O)N1",
  "reactions_kcal_mol": [
    {
      "product": "C[C@H](F)[C@@H]1COC(O)=N1",
      "barrier": 56.8,
      "error": 0.6,
      "type": "[1,3] hydrogen shift"
    },
    {
      "product": "C=CC1COC(=O)N1.F",
      "barrier": 64.2,
      "error": 0.6,
      "type": "loss of hydrogen fluoride"
    },
    {
      "product": "C/C=C1\\COC(=O)N1.F",
      "barrier": 67.6,
      "error": 0.6,
      "type": "loss of hydrogen fluoride"
    },
    {
      "product": "C[C@H](F)[C@H](CO)N=C=O",
      "barrier": 80.2,
      "error": 0.6
    },
    {
      "product": "CC(=N)C(C)F.O=C=O",
      "barrier": 84.3,
      "error": 0.6,
      "type": "loss of carbon dioxide"
    },
    {
      "product": "C[C@H](F)[C@@H]1[CH-]OC(=O)[NH2+]1",
      "barrier": 89.2,
      "error": 0.6,
      "type": "hydrogen shift"
    },
    {
      "product": "C[C@H](F)[C@H](C=O)NC=O",
      "barrier": 92.0,
      "error": 0.6
    },
    {
      "product": "CCF.O=C1N=CCO1",
      "barrier": 108.2,
      "error": 0.6
    },
    {
      "product": "COC(=O)/N=C\\C(C)F",
      "barrier": 115.6,
      "error": 0.7
    }
  ]
}


{
  "reactant": "CC1(Cl)CCC=C1F",
  "reactions_kcal_mol": [
    {
      "product": "CC1=C(F)C=CC1.Cl",
      "barrier": 38.2,
      "error": 0.6,
      "type": "loss of hydrogen chloride"
    },
    {
      "product": "C=C1CCC=C1F.Cl",
      "barrier": 42.1,
      "error": 0.6,
      "type": "loss of hydrogen chloride"
    },
    {
      "product": "CC1=CCC=C1F.Cl",
      "barrier": 43.4,
      "error": 0.6,
      "type": "loss of hydrogen chloride"
    },
    {
      "product": "C[C@H]1C(F)=CC[C@H]1Cl",
      "barrier": 64.7,
      "error": 0.6
    },
    {
      "product": "C.FC1=C(Cl)CC=C1",
      "barrier": 82.3,
      "error": 0.6,
      "type": "loss of methane"
    }
  ]
}


{
  "reactant": "NCC(O)(O)CCl",
  "reactions_kcal_mol": [
    {
      "product": "NCC(=O)CCl.O",
      "barrier": 35.4,
      "error": 0.5,
      "type": "loss of water"
    },
    {
      "product": "Cl.NCC(=O)CO",
      "barrier": 51.5,
      "error": 0.5,
      "type": "loss of hydrogen chloride"
    },
    {
      "product": "Cl.NCCC(=O)O",
      "barrier": 56.7,
      "error": 0.5,
      "type": "loss of hydrogen chloride"
    },
    {
      "product": "NC/C(O)=C/Cl.O",
      "barrier": 64.9,
      "error": 0.5,
      "type": "loss of water"
    },
    {
      "product": "N/C=C(\\O)CCl.O",
      "barrier": 65.6,
      "error": 0.5,
      "type": "loss of water"
    },
    {
      "product": "NC/C(O)=C\\Cl.O",
      "barrier": 76.4,
      "error": 0.5,
      "type": "loss of water"
    },
    {
      "product": "CCl.NCC(=O)O",
      "barrier": 82.0,
      "error": 0.5,
      "type": "loss of chloromethane"
    },
    {
      "product": "CN.O=C(O)CCl",
      "barrier": 85.9,
      "error": 0.5,
      "type": "loss of methylamine"
    }
  ]
}


{
  "reactant": "NC1=C(Cl)C(Br)OC1",
  "reactions_kcal_mol": [
    {
      "product": "[Br-].[NH2+]=C1COC=C1Cl",
      "barrier": 19.7,
      "error": 0.6,
      "type": "dissociation"
    },
    {
      "product": "C=C(N)C(Cl)(Br)C=O",
      "barrier": 52.5,
      "error": 0.6
    }
  ]
}


{
  "reactant": "C=C=C(N)CC(=C)S",
  "reactions_kcal_mol": [
    {
      "product": "C=CC1(N)CC(=C)S1",
      "barrier": 23.8,
      "error": 0.6
    },
    {
      "product": "C=C1C[C@]2(S)C[C@]12N",
      "barrier": 31.7,
      "error": 0.6
    },
    {
      "product": "C=C=C(N)CC(C)=S",
      "barrier": 55.8,
      "error": 0.6
    }
  ]
}


{
  "reactant": "C/C(=C/Cl)[C@]1(C)O[C@H]1Br",
  "reactions_kcal_mol": [
    {
      "product": "C/C(=C/Cl)C(C)(Br)C=O",
      "barrier": 37.1,
      "error": 0.7
    },
    {
      "product": "C=C(/C(C)=C\\Cl)C(O)Br",
      "barrier": 55.2,
      "error": 0.6
    },
    {
      "product": "CC1=C(C)[C@H](Br)O[C@H]1Cl",
      "barrier": 56.6,
      "error": 2.1,
      "type": "[1,3] shift of a group"
    },
    {
      "product": "CC(=O)C(Br)/C(C)=C\\Cl",
      "barrier": 65.3,
      "error": 2.1
    }
  ]
}


{
  "reactant": "C=CC/C(Cl)=N\\C=O",
  "reactions_kcal_mol": [
    {
      "product": "C=C/C=C(Cl)\\N=C/O",
      "barrier": 30.5,
      "error": 0.6,
      "type": "[1,5] hydrogen shift"
    },
    {
      "product": "C[C@H]1C[C@@]1(Cl)N=C=O",
      "barrier": 39.0,
      "error": 0.6
    },
    {
      "product": "Cl[C@]12C[C@H]1COC=N2",
      "barrier": 40.9,
      "error": 0.6
    },
    {
      "product": "ClC1=N[C@H]2OC[C@H]2C1",
      "barrier": 59.4,
      "error": 0.6
    }
  ]
}


{
  "reactant": "NN1C=NOCC1",
  "reactions_kcal_mol": [
    {
      "product": "N=CN(N)CC=O",
      "barrier": 57.0,
      "error": 2.1
    },
    {
      "product": "C=C.N/N=C/N=O",
      "barrier": 61.4,
      "error": 0.5,
      "type": "retro-[4+2] cycloaddition"
    },
    {
      "product": "NN1[C]NOCC1",
      "barrier": 64.0,
      "error": 0.5,
      "type": "[1,2] hydrogen shift"
    },
    {
      "product": "C1=NC=NOC1.N",
      "barrier": 73.0,
      "error": 0.5,
      "type": "loss of ammonia"
    },
    {
      "product": "C=CON/C=N/N",
      "barrier": 82.5,
      "error": 0.5
    },
    {
      "product": "C1CN2NC2NO1",
      "barrier": 83.5,
      "error": 0.5
    }
  ]
}


{
  "reactant": "CCC1CNP(O)OC1=O",
  "reactions_kcal_mol": [
    {
      "product": "CCC1C[NH2+]P([O-])OC1=O",
      "barrier": 28.2,
      "error": 0.7,
      "type": "[1,3] hydrogen shift"
    },
    {
      "product": "CCC(CNP=O)C(=O)O",
      "barrier": 35.3,
      "error": 0.7
    },
    {
      "product": "CCC(C/N=P/O)C(=O)O",
      "barrier": 53.5,
      "error": 0.7
    },
    {
      "product": "CCC1CN=POC1=O.O",
      "barrier": 55.8,
      "error": 0.7,
      "type": "loss of water"
    },
    {
      "product": "CCC(C/N=P\\O)C(=O)O",
      "barrier": 61.0,
      "error": 0.7
    },
    {
      "product": "CCC(=C=O)CNP(O)O",
      "barrier": 65.8,
      "error": 0.7
    },
    {
      "product": "C=NP(O)O/C(O)=C/CC",
      "barrier": 66.6,
      "error": 0.7
    }
  ]
}


{
  "reactant": "CN(C)C(O)NO",
  "reactions_kcal_mol": [
    {
      "product": "CNC.O=CNO",
      "barrier": 35.3,
      "error": 0.6,
      "type": "loss of dimethylamine"
    },
    {
      "product": "CN(C)/C=N\\O.O",
      "barrier": 44.7,
      "error": 0.5,
      "type": "loss of water"
    },
    {
      "product": "CN(C)C(N)=O.O",
      "barrier": 57.0,
      "error": 0.6,
      "type": "loss of water"
    },
    {
      "product": "CN(C)C(=N)O.O",
      "barrier": 66.2,
      "error": 0.5,
      "type": "loss of water"
    },
    {
      "product": "CN(C)C(=O)NO.[H][H]",
      "barrier": 75.1,
      "error": 0.6,
      "type": "loss of hydrogen"
    }
  ]
}


{
  "reactant": "CC1(C)N=NC1O",
  "reactions_kcal_mol": [
    {
      "product": "CC(C)=N/N=C/O",
      "barrier": 28.1,
      "error": 0.5,
      "type": "ring opening"
    },
    {
      "product": "CC(C)=CO.N#N",
      "barrier": 34.3,
      "error": 2.1,
      "type": "retro-[2+2] cycloaddition"
    },
    {
      "product": "CC(C)=N/N=C\\O",
      "barrier": 45.8,
      "error": 0.5,
      "type": "ring opening"
    },
    {
      "product": "CC(C)(C=O)N=N",
      "barrier": 55.7,
      "error": 0.5
    },
    {
      "product": "CC1(C)[N-][NH+]=C1O",
      "barrier": 70.4,
      "error": 0.5,
      "type": "[1,2] hydrogen shift"
    }
  ]
}


{
  "reactant": "NC1(O)CS1.NNC1=NC1",
  "reactions_kcal_mol": [
    {
      "product": "NN[C@]1(N[C@@]2(O)CS2)CN1",
      "barrier": 46.1,
      "error": 0.7,
      "type": "addition"
    },
    {
      "product": "CN=C=NN.NC1(O)CS1",
      "barrier": 46.3,
      "error": 0.7
    },
    {
      "product": "C/N=C(/NN)NC1(O)CS1",
      "barrier": 68.4,
      "error": 0.7
    }
  ]
}